Calculated relative energies of isomers, kJ/mol (gas phase, no zero-point energy; best shapes found; machine-learned potential, ±2 kJ/mol)

| isomer | energy |
|---|---|
| C/C(C#N)=C(/F)C(=O)C(C)P | 0 |
| C/C(P)=C(O)\C(F)=C(/C)C#N | 36 |
| C/C(C#N)=C(/F)[C@@]1(O)P[C@@H]1C | 48 |

| isomer | energy |
|---|---|
| CC1(Cl)NCCO1 | 0 |
| ClC1CNCCO1 | 39 |
| C=CNCC(O)Cl | 57 |
| O=CCNCCCl | 58 |
| OCCN/C=C/Cl | 90 |
| OCC[NH+]1C[C-]1Cl | 304 |
| Cl[C-]1C[NH2+]CCO1 | 324 |
| ClC1C[NH2+]C[CH-]O1 | 335 |
| C=NCC(Cl)[OH+][CH2-] | 470 |